Dissociation, calculated (gas phase, electronic energies; products in contact; closed-shell steps only)

(reaction energy; kJ/mol)
CC(=O)CC(=O)[O-] → C=C(C)[O-].O=C=O: 73 ± 1
O=C([O-])Cc1ccc(C(F)(F)F)cc1 → O=C=O.[CH2-]c1ccc(C(F)(F)F)cc1: 84 ± 4
N#Cc1ccc(CC(=O)[O-])cc1 → O=C=O.[CH2-]c1ccc(C#N)cc1: 67 ± 4
O=COC1N=C=CN1 → C1=CNC=[N+]=1.O=C[O-]: 111 ± 9
O=C([O-])CF → O=C=O.[CH2-]F: 310 ± 9
O=C([O-])C[N+](=O)[O-] → C=[N+]([O-])[O-].O=C=O: 53 ± 2
O=C([O-])Cc1ccncc1 → C=C1C=C[N-]C=C1.O=C=O: 88 ± 3
CS(=O)(=O)CC(=O)[O-] → C=S(C)(=O)[O-].O=C=O: 100 ± 3
CC(C)(C)CC(=O)[O-] → O=C=O.[CH2-]C(C)(C)C: 289 ± 9